Retro-[2+1] cycloaddition, calculated (gas phase, no zero-point energy; products apart)

reaction energy, barrier in eV
N=C1O[C@]1(F)[C@]1(O)C=NC1>>O=C(F)C1(O)C=NC1.[C-]#[NH+]  -0.50 ± 0.03  0.78 ± 0.03
O=C1N2CCCC12O>>OC1=NCCC1.[C-]#[O+]  -1.17 ± 0.03  1.20 ± 0.02
O=C1C(S)N1CO>>OC/N=C/S.[C-]#[O+]  -0.77 ± 0.02  1.39 ± 0.02
O=COC1CC1=O>>C=COC=O.[C-]#[O+]  -0.94 ± 0.01  1.64 ± 0.09
C[C@H]1OC[C@]12CC2=O>>C=C1COC1C.[C-]#[O+]  -0.82 ± 0.01  1.85 ± 0.09
OC(F)O/N=C1/CO1>>C=O.[C-]#[N+]OC(O)F  +1.17 ± 0.02  2.10 ± 0.03